Calculated relative energies of isomers, kcal/mol (gas phase, no zero-point energy; best shapes found; machine-learned potential)

CO[C@@H]1O[C@H](N)O[C@@H]1C < CO[C@H](OC=N)[C@@H](C)O < CO[C@@H]1OCNO[C@@H]1C < C=NO[C@H](C)[C@@H](O)OC < CO/C=C(/C)ONCO
0.0, 6.7 ± 0.6, 42.1 ± 0.6, 42.7 ± 0.6, 57.3 ± 0.6

---

C=C(C)C(C)[O-] < C=C([CH2-])C(C)O < [CH-]=C(C)C(C)O < [CH2-]/C(C)=C(\C)O < C=C(C)C([CH2-])O
0.0, 9.3 ± 0.2, 18.4 ± 0.2, 19.5 ± 2.0, 23.8 ± 0.2

---

C=CC(=N)/C(O)=C/NC=O < C=C/C(N)=C(\C=N)OC=O < C=CC(=N)/C(=C/N)OC=O
0.0, 6.7 ± 0.7, 7.0 ± 0.7

---

COC(=O)C1(C)OCCO1 < COC(=O)C(C)OCC=O < C=C(OCCO)C(=O)OC < CO/C(O)=C(\C)OCC=O
0.0, 6.8 ± 0.4, 12.6 ± 0.4, 30.8 ± 0.4

---

S=C=C1CCCC=N1 < CC1C=NC(=C=S)C1 < S=CC1=N[C@H]2C[C@H]2C1 < CC1C=CC(=C=S)N1 < C=CC1CC(=N)C1=S < S=C=C1C[C@@H]2C[C@@H]2N1
0.0, 1.2 ± 0.6, 2.2 ± 0.6, 7.1 ± 0.6, 14.7 ± 0.6, 18.5 ± 0.6

---

CC(C)[C@@H]1CS[C@H](C)C1 < CCC/C(=C/S)C(C)C < CCCC(C=S)C(C)C
0.0, 18.3 ± 0.6, 19.1 ± 0.6